Easiest calculated reactions found for O=CCCl, by partner (electronic energies, gas phase; relative to separate molecules; ±1.8 kJ/mol)

| partner | products | barrier (kJ/mol) | reaction energy (kJ/mol) |
|---|---|---|---|
| formic acid | O=COC(O)CCl | 40 | -60 |
| phosphine | OC(P)CCl | 168 | -67 |
| methyl vinyl ether | COC(C)O/C=C/Cl | 134 | -47 |
| methylenetrimethylphosphorane | CP1(C)(C)CC(CCl)O1 | -29 | -146 |
| silane | [SiH3]OCCCl | 139 | -183 |
| hydrogen fluoride | OC(F)CCl | 144 | -57 |